Calculated reaction energies (gas phase, no zero-point energy; ±0.5 kcal/mol)

**O=C1C=COC1S**

| product | reaction energy (kcal/mol) |
|---|---|
| OC1=CC=[O+]C1[S-] | 22.0 |
| O=C/C=C1/OC1S | 34.8 |
| O=CCC(=O)C=S | 9.1 |
| Oc1ccoc1S | 0.1 |
| OC1=C=COC1S | 54.6 |